Computed activation energies (gas phase, no zero-point energy; relative to separate molecules; closed-shell steps only)

Reactions of C#CC1(N)CCOC1=O
  O=C1OCCC12[C-]=C[NH2+]2   activation energy 239 ± 3 kJ/mol  (ring closure (ring of 4))
  C#CC(=N)CCO[C]O   activation energy 312 ± 3 kJ/mol
  C#C.N=C1CCOC1=O   activation energy 315 ± 3 kJ/mol  (loss of acetylene)
  C#CC(N)(C=O)CC=O   activation energy 333 ± 3 kJ/mol
  C=C1NC12CCOC2=O   activation energy 381 ± 3 kJ/mol
  C#CC(=N)C(=O)OCC   activation energy 455 ± 3 kJ/mol

---

Reactions of C=CCOCCl.N=CCOCO
  CC(COCCl)/N=C/COCO   activation energy 220 ± 4 kJ/mol  (addition)
  OCOC[C@H]1NCCCO[C@H]1Cl   activation energy 271 ± 4 kJ/mol

---

Reactions of CC1(O)NSC(Cl)=NO1
  CC(=O)NS/C(Cl)=N\O   activation energy 148 ± 3 kJ/mol
  CC(=O)NSC(Cl)N=O   activation energy 153 ± 3 kJ/mol
  CC(=N)O.O=NC(=S)Cl   activation energy 160 ± 3 kJ/mol  (retro-[4+2] cycloaddition)
  CC(=O)O/N=C(/Cl)SN   activation energy 196 ± 3 kJ/mol
  CC1=NSC(Cl)=NO1.O   activation energy 216 ± 3 kJ/mol  (loss of water)
  C/C(O)=N/SC(Cl)N=O   activation energy 240 ± 3 kJ/mol

---

Reactions of CN[C@H]1O[C@H](S)[C@]1(C)F
  C/N=C/[C@@](C)(F)[C@H](O)S   activation energy 139 ± 3 kJ/mol
  CN[C@@H](S)[C@@](C)(F)C=O   activation energy 148 ± 3 kJ/mol
  CN[C@@H](O)[C@@](C)(F)C=S   activation energy 152 ± 3 kJ/mol
  C/C(F)=C/S.CNC=O   activation energy 214 ± 3 kJ/mol  (retro-[2+2] cycloaddition)
  C=C1[C@@H](S)O[C@@H]1NC.F   activation energy 282 ± 3 kJ/mol  (loss of hydrogen fluoride)
  CNC1=C(C)C(S)O1.F   activation energy 321 ± 3 kJ/mol  (loss of hydrogen fluoride)

---

Reactions of CNB(C)N(CCO)C(N)=O
  CNB(C)N1CCOC1(N)O   activation energy 207 ± 3 kJ/mol
  CNB(C)N(CCO)C(=N)O   activation energy 209 ± 3 kJ/mol  ([1,3] hydrogen shift)
  C.CNB1OCCN1C(N)=O   activation energy 216 ± 3 kJ/mol  (loss of methane)
  CNB(C)[NH+](CCO)C(=N)[O-]   activation energy 241 ± 3 kJ/mol  ([1,3] hydrogen shift)
  CB1N(C)C(N)(O)N1CCO   activation energy 271 ± 3 kJ/mol
  C=O.CNB(C)N(C)C(N)=O   activation energy 377 ± 3 kJ/mol  (loss of formaldehyde)

---

Reactions of CCB1COC1.O/C=C\C1=CC1
  C[C@H]1COCB1[C@H]1C/C1=C/CO   activation energy 82 ± 4 kJ/mol
  CC(B1COC1)C1(/C=C\O)CC1   activation energy 155 ± 9 kJ/mol  (addition)
  C[C@H](B1COC1)[C@H](CO)C1=CC1   activation energy 216 ± 9 kJ/mol  (addition)

---

Reactions of CC[N+](C)(C)CC(F)F
  C=C.C[NH+](C)CC(F)F   activation energy 278 ± 3 kJ/mol  (loss of ethylene)
  CC[F+]C(F)CN(C)C   activation energy 281 ± 3 kJ/mol  ([1,4] shift of a group)
  CC[N+](C)(C)/C=C\F.F   activation energy 310 ± 3 kJ/mol  (loss of hydrogen fluoride)
  CCN(C)CC(F)[F+]C   activation energy 343 ± 3 kJ/mol  ([1,4] shift of a group)
  CCN(C)C[CH+]F.CF   activation energy 347 ± 3 kJ/mol  (loss of fluoromethane)
  CC[N+](C)(C)C(F)CF   activation energy 376 ± 3 kJ/mol
  C=C(F)F.CC[NH+](C)C   activation energy 378 ± 3 kJ/mol
  CC[NH+](C)C.F/C=C/F   activation energy 427 ± 3 kJ/mol

---

Reactions of CCSC(=O)C(CC)ON
  CC/C=C(/O)SCC.N=O   activation energy 238 ± 3 kJ/mol
  CCSC(=O)C(=O)CC.N   activation energy 242 ± 3 kJ/mol  (loss of ammonia)
  CCC(=C=O)ON.CCS   activation energy 311 ± 3 kJ/mol
  CCS/C(O)=C(/CC)ON   activation energy 329 ± 3 kJ/mol  ([1,3] hydrogen shift)

---

Reactions of C=C(OC)[SiH](C)N
  C=C[Si](C)(N)OC   activation energy 265 ± 2 kJ/mol
  CO[C@]1(C)N[Si@@H]1C   activation energy 282 ± 2 kJ/mol
  CO[C@]1(C)N[Si@H]1C   activation energy 284 ± 2 kJ/mol
  CCC(=O)[SiH](C)N   activation energy 307 ± 2 kJ/mol  ([1,3] shift of a group)
  C=COC.C[SiH]=N   activation energy 332 ± 2 kJ/mol
  C.C=C(OC)[SiH]=N   activation energy 341 ± 2 kJ/mol  (loss of methane)

---

Reactions of CC[N+](C)(C)CC(C)=O
  CC/[O+]=C(/C)CN(C)C   activation energy 251 ± 3 kJ/mol  ([1,4] shift of a group)
  CCN(C)C/C(C)=[O+]\C   activation energy 263 ± 3 kJ/mol  ([1,4] shift of a group)
  C=C.CC(=O)C[NH+](C)C   activation energy 285 ± 3 kJ/mol  (loss of ethylene)
  C=C(O)C[N+](C)(C)CC   activation energy 300 ± 3 kJ/mol  ([1,3] hydrogen shift)
  CCC(=O)[N+](C)(C)CC   activation energy 333 ± 3 kJ/mol

---

Reactions of CC[N+](C)(C)CC=O
  CC/[O+]=C\CN(C)C   activation energy 242 ± 2 kJ/mol  ([1,4] shift of a group)
  C=CO.C=[N+](C)CC   activation energy 267 ± 3 kJ/mol
  CCN(C)C/C=[O+]\C   activation energy 269 ± 2 kJ/mol  ([1,4] shift of a group)
  CC[N+](C)(C)C.[C-]#[O+]   activation energy 369 ± 9 kJ/mol  (loss of carbon monoxide)
  C.C/C=[N+](/C)CC=O   activation energy 402 ± 3 kJ/mol  (loss of methane)

---

Reactions of CC(C)C(=S)CC(=N)O
  CC(C)C(=S)CC(N)=O   activation energy 144 ± 3 kJ/mol  ([1,3] hydrogen shift)
  C=C(S)C(C)C.N=C=O   activation energy 153 ± 3 kJ/mol  (loss of isocyanic acid)
  CC(C)C1(S)CC(O)=N1   activation energy 205 ± 3 kJ/mol
  C=C(S)C(C)C.N#CO   activation energy 214 ± 3 kJ/mol
  CC(C)/C(S)=C\C(=N)O   activation energy 223 ± 3 kJ/mol  ([1,3] hydrogen shift)
  CC(C)C(=S)CC#N.O   activation energy 279 ± 3 kJ/mol  (loss of water)
  CC(C)C1=CC(O)NS1   activation energy 297 ± 9 kJ/mol